Calculated reactions, lowest barriers found (electronic energies, gas phase; from a machine-learned potential, ±0.7 kcal/mol)

Start: C[C@@H]1C[C@H]1/C=[O+]/C(F)(F)F

| product | barrier (kcal/mol) | reaction energy (kcal/mol) | kind |
|---|---|---|---|
| CC/C=C/C=[O+]/C(F)(F)F | 38.6 | -5.6 |  |
| C[C@]12C[C@H]1[C@@H]2[OH+]C(F)(F)F | 90.7 | 48.2 |  |